Computed reactions, easiest found (electronic energies, gas phase; relative to separate molecules; ±3 kJ/mol)

From CO.N#CCCc1ccccc1

| product | barrier (kJ/mol) | reaction energy (kJ/mol) | kind |
|---|---|---|---|
| COC(=N)CCc1ccccc1 | 222 | -54 | addition |
| CO[C@@H]1C=CC=C[C@H]1CCC#N | 292 | 83 | addition |


From CO.N#CCc1ccco1

| product | barrier (kJ/mol) | reaction energy (kJ/mol) | kind |
|---|---|---|---|
| COC(=N)Cc1ccco1 | 213 | -62 | addition |
| COC1(CC#N)CC=CO1 | 246 | -31 | addition |
| CO[C@@H]1C=C[C@@H](CC#N)O1 | 246 | -19 | addition |
| CO[C@@H]1C=CO[C@H]1CC#N | 256 | 0 | addition |
| N#CCC1(CO)C=CCO1 | 274 | -35 | addition |


From CN=[N+]=[N-].N#CCc1ccc(Cl)cc1

| product | barrier (kJ/mol) | reaction energy (kJ/mol) | kind |
|---|---|---|---|
| CN1N=N[C@@H]2C=C(Cl)C=C[C@@]21CC#N | 139 | 25 | [3+2] cycloaddition |